Calculated reactions, lowest barriers found (electronic energies, gas phase; reactants and products apart; closed-shell steps only; machine-learned potential)

From CCC(C)(N)C(=N)C(=N)CF

| product | barrier (eV) | reaction energy (eV) | kind |
|---|---|---|---|
| CCC(C)(N)C(=N)/C(N)=C\F | 4.04 ± 0.04 | 0.43 ± 0.03 | [1,3] hydrogen shift |
| CC.CC(=N)C(=N)C(=N)CF | 4.30 ± 0.03 | 0.93 ± 0.03 | loss of ethane |
| CCC(C)N.N#CC(=N)CF | 4.35 ± 0.03 | 0.78 ± 0.03 |  |

From C=CC1=C(S)C(C)CO1

| product | barrier (eV) | reaction energy (eV) | kind |
|---|---|---|---|
| C/C=C1/OCC(C)C1=S | 1.11 ± 0.03 | -0.09 ± 0.03 | [1,5] hydrogen shift |
| C[C@H]1COC2=CC[C@@]21S | 2.50 ± 0.03 | 1.11 ± 0.03 | ring closure (ring of 4) |
| C=CC(=O)C(S)=C(C)C | 2.91 ± 0.03 | 0.04 ± 0.03 |  |

From O[C@H]1CC=NN[C@@H]1O

| product | barrier (eV) | reaction energy (eV) | kind |
|---|---|---|---|
| N/N=C\CC(O)C=O | 1.89 ± 0.02 | 0.47 ± 0.02 |  |
| N=NCCC(O)C=O | 2.13 ± 0.02 | 0.80 ± 0.02 |  |
| [NH-]/[NH+]=C\CC(O)C=O | 2.60 ± 0.02 | 1.24 ± 0.02 |  |
| O.OC1C=NN=CC1 | 2.73 ± 0.02 | 0.88 ± 0.02 | loss of water |

From BC(C)C[SiH3]

| product | barrier (eV) | reaction energy (eV) | kind |
|---|---|---|---|
| BC([SiH3])CC | 0.86 ± 0.02 | -0.23 ± 0.02 |  |
| CBCC[SiH3] | 1.49 ± 0.02 | -0.55 ± 0.02 |  |
| BCC(C)[SiH3] | 1.51 ± 0.02 | 0.02 ± 0.02 |  |
| CCBC[SiH3] | 1.74 ± 0.02 | -0.79 ± 0.02 |  |

From CC1=C(CO)C(O)C1=S

| product | barrier (eV) | reaction energy (eV) | kind |
|---|---|---|---|
| CC(=C=S)/C(=C/O)CO | 1.20 ± 0.03 | 0.12 ± 0.03 | ring opening |
| CC(=C=S)/C(=C\O)CO | 1.74 ± 0.03 | 0.07 ± 0.03 | ring opening |
| C[C@H]1C(=S)[C@@H](O)[C@@]12CO2 | 3.26 ± 0.03 | 0.66 ± 0.03 |  |
| C[C@H]1C(=S)[C@@H]2O[C@]12CO | 3.44 ± 0.03 | 0.80 ± 0.03 |  |
| CC1=C(CO)C=C1SO | 3.97 ± 0.03 | 2.15 ± 0.03 | [1,3] shift of a group |

From CC(C)SC=O.Nc1cnccn1

| product | barrier (eV) | reaction energy (eV) | kind |
|---|---|---|---|
| CC(C)S[C@H](O)[C@H]1N=CC=NC1=N | 1.56 ± 0.04 | 0.83 ± 0.04 | addition |
| C[C@H](C[C@@H]1C=NCC(N)=N1)SC=O | 2.89 ± 0.04 | 0.10 ± 0.04 | addition |

From C=C(Cl)/C=C/C

| product | barrier (eV) | reaction energy (eV) | kind |
|---|---|---|---|
| CC1C=C(Cl)C1 | 1.91 ± 0.02 | 0.43 ± 0.02 | ring closure (ring of 4) |
| C=C=CC=C.Cl | 2.99 ± 0.02 | 1.39 ± 0.02 | loss of hydrogen chloride |
| C#C/C=C/C.Cl | 3.13 ± 0.02 | 1.39 ± 0.02 | loss of hydrogen chloride |
| C=C/C=C(\C)Cl | 3.22 ± 0.02 | -0.01 ± 0.02 | [1,5] hydrogen shift |

From CCC(C)(C)COCCl

| product | barrier (eV) | reaction energy (eV) | kind |
|---|---|---|---|
| C=O.CCC(C)(C)CCl | 3.16 ± 0.03 | 0.55 ± 0.03 | loss of formaldehyde |
| CCC(C)(C)C.O=CCl | 3.66 ± 0.03 | 0.08 ± 0.03 |  |

From O[C@H]1CC=C(F)[C@H]1F

| product | barrier (eV) | reaction energy (eV) | kind |
|---|---|---|---|
| F.OC1C=CC(F)=C1 | 2.78 ± 0.02 | 0.53 ± 0.02 | loss of hydrogen fluoride |
| O[C@@H]1C=C(F)[C@H](F)C1 | 3.02 ± 0.02 | -0.06 ± 0.02 | [1,3] shift of a group |
| O=CCC/C(F)=C/F | 3.03 ± 0.03 | 0.47 ± 0.02 |  |
| FC1=CC=CC1F.O | 3.12 ± 0.02 | 0.71 ± 0.02 | loss of water |
| C=C[C@H](F)[C@@H](F)C=O | 3.31 ± 0.03 | 0.51 ± 0.02 |  |
| F[C@H]1[C@@H]2CC[C@@]1(F)O2 | 3.62 ± 0.03 | 0.64 ± 0.02 |  |

From CC1CC(Cl)=C(O)CS1

| product | barrier (eV) | reaction energy (eV) | kind |
|---|---|---|---|
| C=C(O)C(=C)Cl.CC=S | 2.49 ± 0.03 | 1.94 ± 0.03 | retro-[4+2] cycloaddition |
| C[C@H]1C[C@H](Cl)C(=O)CS1 | 3.11 ± 0.03 | -0.27 ± 0.03 | [1,3] hydrogen shift |
| C/C=C/C(Cl)=C(/O)CS | 3.37 ± 0.03 | 0.75 ± 0.03 |  |
| C=CC/C(Cl)=C(/O)CS | 3.50 ± 0.09 | 1.00 ± 0.03 |  |
| CC1CC(Cl)=C=CS1.O | 3.98 ± 0.03 | 2.21 ± 0.03 | loss of water |
| CC1C=C=C(O)CS1.Cl | 4.07 ± 0.03 | 2.35 ± 0.03 | loss of hydrogen chloride |
| CSC(C)CC(Cl)=C=O | 4.29 ± 0.03 | 1.10 ± 0.03 |  |

From C#CCB(C)O.N#CCCCl

| product | barrier (eV) | reaction energy (eV) | kind |
|---|---|---|---|
| C=C(CB(C)O)N=C=CCCl | 1.77 ± 0.03 | -0.32 ± 0.03 | addition |
| C#CC/C(CCCl)=N\B(C)O | 1.86 ± 0.03 | -0.84 ± 0.03 |  |
| CB(O)C=C=C/N=C/CCCl | 1.94 ± 0.03 | -0.17 ± 0.03 | addition |
| C=C=C/N=C(/CCCl)B(C)O | 2.17 ± 0.03 | 0.18 ± 0.03 |  |
| CB(O)CC#CCCC#N.Cl | 3.19 ± 0.03 | -0.39 ± 0.03 |  |
| C=C(CB(C)O)C(C#N)CCl | 3.51 ± 0.09 | -1.43 ± 0.03 | addition |

From CCN1CC(C)CO1

| product | barrier (eV) | reaction energy (eV) | kind |
|---|---|---|---|
| C/C=N/CC(C)CO | 2.44 ± 0.02 | -1.30 ± 0.02 |  |
| CC1COCN(C)C1 | 3.75 ± 0.03 | -1.21 ± 0.02 |  |